Calculated relative energies of isomers, kcal/mol (gas phase, no zero-point energy; best shapes found; ±0.6 kcal/mol)

| isomer | energy |
|---|---|
| C=CNC(=C=O)SN | 0 |
| NS[C]C1N=CCO1 | 27 |
| N=CCOC#CSN | 34 |

| isomer | energy |
|---|---|
| C=C(N)NC(C)=O | 0 |
| C=C(O)NC(C)=N | 10 |
| C=C(O)/N=C(/C)N | 11 |
| C=C(N)NC(=C)O | 24 |
| C=C([O-])/[NH+]=C(\C)N | 30 |

| isomer | energy |
|---|---|
| CC(C)(Cl)C1N=CS1 | 0 |
| CC(C)(Cl)/C=N\C=S | 4 |
| CC(C)=C/N=C\SCl | 7 |

| isomer | energy |
|---|---|
| COC(=[SiH2])C1(C)CC1 | 0 |
| COC1([SiH3])CC12CC2 | 0 |
| COCCC1=C([SiH3])C1 | 2 |
| CCC1=CC1([SiH3])OC | 5 |
| COC1=C(CC[SiH3])C1 | 7 |
| COC(C)([SiH3])C1=CC1 | 12 |

| isomer | energy |
|---|---|
| N#CNC(N)CC=O | 0 |
| N=C=NC(N)CC=O | 5 |
| N=C=NC(O)CC=N | 8 |
| N#CN1[C@@H](N)C[C@@H]1O | 11 |
| N[C@H]1C[C@H](O)N=C=N1 | 29 |

| isomer | energy |
|---|---|
| C[C@@H](O)[C@@H]1OCOC1=N | 0 |
| CC(O)/C(=C\N)OC=O | 1 |
| CC(O)C1=C(N)OCO1 | 16 |
| CC(O)C(=C=N)OCO | 36 |